Computed reactions, easiest found (gas phase, no zero-point energy; reactants and products apart; closed-shell steps only)

CSc1ccc[nH]1.O=[O+][O-]
→ CSC1=C[C@H]2OOO[C@H]2N1: barrier 2.6 ± 0.8 kcal/mol, energy change -41.0 ± 0.7 kcal/mol  ([3+2] cycloaddition)
→ CS[C@]12NC=C[C@H]1OOO2: barrier 7.9 ± 0.7 kcal/mol, energy change -38.5 ± 0.8 kcal/mol  ([3+2] cycloaddition)
→ CSC1(OOO)C=CC=N1: barrier 8.7 ± 2.1 kcal/mol, energy change -29.1 ± 0.7 kcal/mol  (addition)

* * *

C=CC=C.[SiH3]c1ccc[nH]1
→ C=C[C@H]1C[C@H]2C=C[C@]1([SiH3])N2: barrier 28.4 ± 0.7 kcal/mol, energy change 4.5 ± 0.7 kcal/mol  ([4+2] cycloaddition)
→ [SiH3][C@]12CC=CC[C@H]1C=CN2: barrier 33.2 ± 0.7 kcal/mol, energy change -10.9 ± 0.7 kcal/mol  ([4+2] cycloaddition)
→ C=C=CCC1CC=C([SiH3])N1: barrier 55.6 ± 0.7 kcal/mol, energy change 13.6 ± 0.7 kcal/mol  (addition)

* * *

C=COC.CC#Cc1ccc[nH]1
→ CO[C@H]1CC(C)=C=C2NC=C[C@H]21: barrier 32.2 ± 0.8 kcal/mol, energy change 6.3 ± 0.8 kcal/mol  ([4+2] cycloaddition)
→ CO[C@H]1CC(C)=C=C2NC=C[C@@H]21: barrier 33.5 ± 0.9 kcal/mol, energy change 4.9 ± 0.9 kcal/mol  ([4+2] cycloaddition)
→ C=C=C(CCOC)c1ccc[nH]1: barrier 38.5 ± 0.8 kcal/mol, energy change -18.3 ± 0.8 kcal/mol  (addition)
→ CC#Cc1cccn1CCOC: barrier 75.7 ± 0.9 kcal/mol, energy change -17.3 ± 0.8 kcal/mol  (addition)

* * *

COP(=O)(OC)OCO
→ C=O.COP(=O)(O)OC: barrier 19.5 ± 0.6 kcal/mol, energy change 17.3 ± 0.6 kcal/mol  (loss of formaldehyde)
→ COP1(O)(OCO)CO1: barrier 73.0 ± 0.6 kcal/mol, energy change 48.9 ± 0.6 kcal/mol
→ COCOP(=O)(O)OC: barrier 77.9 ± 0.8 kcal/mol, energy change 1.6 ± 0.6 kcal/mol
→ COP(=O)(OC)OC=O.[H][H]: barrier 95.9 ± 0.6 kcal/mol, energy change 21.0 ± 0.6 kcal/mol  (loss of hydrogen)

* * *

CP(C)CSC(=O)CC=O
→ CP(C)CS/C(O)=C/C=O: barrier 60.2 ± 0.7 kcal/mol, energy change 3.0 ± 0.7 kcal/mol  ([1,3] hydrogen shift)
→ CP(C)CSC(=O)/C=C/O: barrier 61.6 ± 0.7 kcal/mol, energy change 2.3 ± 0.7 kcal/mol  ([1,3] hydrogen shift)
→ CP(C)CS.O=C=CC=O: barrier 61.7 ± 0.7 kcal/mol, energy change 27.7 ± 0.7 kcal/mol
→ C=C=O.CP(C)CSC=O: barrier 76.9 ± 0.7 kcal/mol, energy change 26.4 ± 0.7 kcal/mol  (loss of ketene)
→ CP(CS)CC(=O)CC=O: barrier 77.1 ± 0.7 kcal/mol, energy change 7.5 ± 0.7 kcal/mol

* * *

COCCSC(=O)CCc1ccccc1
→ C=COC.OC(=S)CCc1ccccc1: barrier 58.8 ± 1.1 kcal/mol, energy change 23.2 ± 1.1 kcal/mol
→ C.O=CCSC(=O)CCc1ccccc1: barrier 88.3 ± 2.3 kcal/mol, energy change -0.3 ± 1.1 kcal/mol  (loss of methane)

* * *

C/C=C(/NC)C1C(C)=C1N
→ CC/C(=C/C(C)=C=N)NC: barrier 37.0 ± 0.7 kcal/mol, energy change -23.9 ± 0.7 kcal/mol
→ CC/C(=C\C(C)=C=N)NC: barrier 41.0 ± 0.7 kcal/mol, energy change -23.9 ± 0.7 kcal/mol
→ C/C=C(\C=C(\C)C=N)NC: barrier 74.4 ± 0.7 kcal/mol, energy change -31.9 ± 0.7 kcal/mol
→ C/C=C(\CC(C)=C=N)NC: barrier 74.6 ± 0.7 kcal/mol, energy change -21.9 ± 0.7 kcal/mol

* * *

NC(=O)CSC(=O)C[SiH3]
→ N=C(O)CSC(=O)C[SiH3]: barrier 48.2 ± 0.6 kcal/mol, energy change 13.4 ± 0.6 kcal/mol  ([1,3] hydrogen shift)
→ NC1(O)CS/C(=C/[SiH3])O1: barrier 49.4 ± 0.6 kcal/mol, energy change 24.1 ± 0.6 kcal/mol
→ NC1(O)CS/C(=C\[SiH3])O1: barrier 51.3 ± 0.6 kcal/mol, energy change 24.5 ± 0.6 kcal/mol
→ N=C1CSC(O)(C[SiH3])O1: barrier 56.4 ± 0.6 kcal/mol, energy change 22.6 ± 0.6 kcal/mol
→ O=C1CSC(O)(C[SiH3])N1: barrier 58.1 ± 0.7 kcal/mol, energy change 6.6 ± 0.6 kcal/mol
→ N/C(O)=C\SC(=O)C[SiH3]: barrier 59.1 ± 0.6 kcal/mol, energy change 21.8 ± 0.6 kcal/mol  ([1,3] hydrogen shift)
→ NC(=O)CS/C(O)=C/[SiH3]: barrier 65.1 ± 0.6 kcal/mol, energy change 15.9 ± 0.6 kcal/mol  ([1,3] hydrogen shift)
→ CSC(=O)C[SiH3].N=C=O: barrier 87.6 ± 0.6 kcal/mol, energy change 17.4 ± 0.6 kcal/mol  (loss of isocyanic acid)
→ NC(=O)C=S.O=CC[SiH3]: barrier 118.0 ± 0.7 kcal/mol, energy change 38.4 ± 0.6 kcal/mol

* * *

C[C@H](O)[C@H](C)C(=S)Br
→ C/C=C(/S)Br.CC=O: barrier 35.8 ± 0.6 kcal/mol, energy change 20.5 ± 0.6 kcal/mol  (loss of acetaldehyde)
→ Br.CC(=C=S)C(C)O: barrier 40.4 ± 0.6 kcal/mol, energy change 22.3 ± 0.6 kcal/mol  (loss of hydrogen bromide)
→ C/C=C(/S)Br.C=CO: barrier 44.9 ± 0.6 kcal/mol, energy change 29.7 ± 0.6 kcal/mol
→ C[C@H]1[C@H](C)O[C@@]1(S)Br: barrier 45.6 ± 0.6 kcal/mol, energy change 7.8 ± 0.6 kcal/mol
→ C/C(=C(/S)Br)C(C)O: barrier 64.9 ± 0.6 kcal/mol, energy change 5.5 ± 0.6 kcal/mol  ([1,3] hydrogen shift)
→ C=CC(C)C(=S)Br.O: barrier 70.3 ± 0.6 kcal/mol, energy change 15.7 ± 0.6 kcal/mol  (loss of water)
→ CC=O.CCC(=S)Br: barrier 86.5 ± 0.6 kcal/mol, energy change 14.2 ± 0.6 kcal/mol  (loss of acetaldehyde)

* * *

C#CCSC(=O)CC(C)=O
→ CC1(O)C=C=CSC(=O)C1: barrier 46.9 ± 0.7 kcal/mol, energy change 0.3 ± 0.7 kcal/mol
→ C=C=COC(=S)CC(C)=O: barrier 47.0 ± 0.8 kcal/mol, energy change 14.6 ± 0.7 kcal/mol  ([3,3] sigmatropic shift)
→ C=C=CSC(=O)CC(C)=O: barrier 59.8 ± 0.7 kcal/mol, energy change -1.2 ± 0.7 kcal/mol  ([1,3] shift of a group)
→ C#CCSC(=O)/C=C(\C)O: barrier 61.0 ± 0.7 kcal/mol, energy change 5.3 ± 0.7 kcal/mol  ([1,3] hydrogen shift)
→ C#CCS/C(O)=C/C(C)=O: barrier 61.9 ± 0.7 kcal/mol, energy change 3.5 ± 0.7 kcal/mol  ([1,3] hydrogen shift)
→ C#CCSC(=O)CC(=C)O: barrier 71.1 ± 0.7 kcal/mol, energy change 9.5 ± 0.7 kcal/mol  ([1,3] hydrogen shift)
→ CC(=O)CC1(O)C=C=CS1: barrier 83.8 ± 2.1 kcal/mol, energy change 37.2 ± 2.1 kcal/mol

* * *

B.Fc1ccc[nH]1
→ B[C@H]1C=CN[C@@H]1F: barrier 0.8 ± 0.5 kcal/mol, energy change -15.0 ± 0.5 kcal/mol  (addition)
→ FC12[BH2-][NH+]1CC=C2: barrier 24.3 ± 0.5 kcal/mol, energy change -25.0 ± 0.5 kcal/mol

* * *

CC(=O)SCS(C)(=O)=O
→ CC(=O)SC=S(C)(=O)O: barrier 57.1 ± 0.6 kcal/mol, energy change 35.9 ± 0.6 kcal/mol  ([1,3] hydrogen shift)
→ CC1(O)OS(C)(=O)=CS1: barrier 57.9 ± 0.6 kcal/mol, energy change 49.8 ± 0.6 kcal/mol
→ C=S1(=O)CSC(C)(O)O1: barrier 59.2 ± 0.7 kcal/mol, energy change 52.0 ± 0.6 kcal/mol
→ C=S(=O)(O)CSC(C)=O: barrier 65.1 ± 0.6 kcal/mol, energy change 46.7 ± 0.6 kcal/mol  ([1,3] hydrogen shift)
→ CC(=O)CS(=O)(=O)CS: barrier 80.8 ± 0.6 kcal/mol, energy change 7.2 ± 0.6 kcal/mol